Calculated relative energies of isomers, kcal/mol (gas phase, electronic energies; best shapes found)

| isomer | energy |
|---|---|
| C=C(C)C1=C(C)C=COC1 | 0.0 |
| C=C(C)C1=COCC=C1C | 0.9 ± 0.4 |
| C=C/C(C)=C(\C=O)C(=C)C | 3.9 ± 0.4 |

| isomer | energy |
|---|---|
| CC1OCCP1O | 0.0 |
| C=CP(O)C(C)O | 12.6 ± 0.5 |
| C=CP(O)CCO | 13.5 ± 0.5 |
| CCOCCP=O | 16.4 ± 0.5 |
| CCOC(C)P=O | 18.9 ± 0.5 |
| C=COCCPO | 24.6 ± 0.5 |

| isomer | energy |
|---|---|
| O=CC/C=C\[SiH3] | 0.0 |
| O[C@@H]1C[C@@H]1C=[SiH2] | 34.8 ± 0.4 |
| [SiH3][C@@H]1O[C@@H]2C[C@H]12 | 35.9 ± 0.4 |

| isomer | energy |
|---|---|
| O=[N+]=C1C=C=C([O-])C1 | 0.0 |
| O=[NH+]C1=C=C=C([O-])C1 | 21.5 ± 2.1 |
| O=[NH+]C1C#CC([O-])=C1 | 59.3 ± 2.1 |

| isomer | energy |
|---|---|
| CC(=N)C1=C(C=N)[C@@H](C)[C@@H]1O | 0.0 |
| CC1=C(C=N)/C(=C(\C)N)C1O | 4.3 ± 0.8 |
| CC(N)=C=C(C=N)/C(C)=C/O | 10.9 ± 0.8 |
| CC1=C(C=N)C(C(C)(N)O)=C1 | 31.3 ± 0.8 |

| isomer | energy |
|---|---|
| CC#C/C=C/C(F)=S | 0.0 |
| CC#CC1C=C(F)S1 | 16.6 ± 0.6 |
| C=C=C1[C@H]2[C@@H]1S[C@@H]2F | 35.0 ± 0.6 |